Calculated reaction energies (electronic energies, gas phase; relative to separate molecules; ±3 kJ/mol)

{"reactant": "C=C(F)CN.SC1=NSS1", "reactions_kj_mol": [{"product": "CC(F)(CN)N1SSC1=S", "reaction_energy": -136, "type": "addition"}, {"product": "CC(F)(CN)SC1=NSS1", "reaction_energy": -113, "type": "addition"}, {"product": "N/C=C(/F)CC1(S)NSS1", "reaction_energy": -40, "type": "addition"}]}